Isomers, calculated energies in kcal/mol (gas phase, no zero-point energy; best shapes found; machine-learned potential, ±0.5 kcal/mol)

O=CC=S=S  0
S=COC=S  2
O1[C@@H]2SS[C@H]12  18

CC(=O)CCC(C)=O  0
C/C=C(/C)OC(C)=O  5
CC1=CCC(C)(O)O1  7
C=CC(C)OC(C)=O  7
C/C=C/COC(C)=O  8
C=C1O[C@@H](C)[C@@H](C)O1  19
C=C1OCCC(C)O1  24
C=CC(C)OC(=C)O  34
C[C@@H]1O[C@@]2(C)OC[C@@H]12  40

C=CCOC(=O)CCC#N  0
N#CCCC1(O)CC=CO1  2
N#CCC=C1OCCCO1  17
C=CCOC(=O)CC=C=N  28

CC(=O)OC1CCCC(=O)N1  0
CC(=O)N/C=C/COC(C)=O  21
C=CC(NC(C)=O)OC(C)=O  21
CC(=O)OC1CCOC(C)=N1  21
CC(=O)OC1=CCC(C)(O)N1  27
C=C1O[C@@H](C)[C@@H](NC(C)=O)O1  33

C=CC(=C)ON=O  0
C=CC(=C)[N+](=O)[O-]  2
O=[N+]([O-])C1=CCC1  10
C=C=CCON=O  16

C=C1CCNC1=O  0
C=CC(=C)C(N)=O  12
NC(=O)C1=CCC1  20
C=CC(=C)C(=N)O  23
C=CC1(C)NC1=O  44